Computed reactions, easiest found (electronic energies, gas phase; ±3 kJ/mol)

reaction, barrier, reaction energy (kJ/mol)
CB/C(C)=C1/CC1(N)CC>>C=C(C(=[NH2+])CC)/C(C)=[BH-]\C,71,+32